Calculated start, saddle point and product (gas phase, no zero-point energy; ±0.02 eV)

C=C(CC)/C(C)=C(/C)O → CC[C@@H]1C[C@@]1(C)C(C)=O

Reactant (Å):
C -0.8 -1.8 0.1
C -0.2 -0.7 -0.3
C 0.8 -0.8 -1.5
C 1.0 -2.1 -2.1
C -0.3 0.6 0.3
C -0.8 1.7 -0.6
C -0.0 0.8 1.6
C -0.1 2.1 2.4
O 0.4 -0.2 2.4
H -1.5 -1.7 1.0
H -0.7 -2.7 -0.3
H 0.4 -0.1 -2.3
H 1.7 -0.4 -1.2
H 1.4 -2.9 -1.4
H 1.6 -2.1 -3.0
H 0.0 -2.5 -2.5
H 0.0 2.0 -1.3
H -1.1 2.6 -0.1
H -1.6 1.4 -1.2
H -0.4 3.0 1.8
H -0.8 2.0 3.2
H 0.9 2.3 2.8
H 0.4 -1.0 1.9

Transition state (Å), 2.97 eV above it:
C -1.2 -1.5 -0.1
C -0.0 -0.6 -0.3
C 0.9 -0.8 -1.5
C 1.1 -2.3 -1.8
C -0.2 0.7 0.3
C -0.6 1.9 -0.6
C 0.1 0.8 1.6
C -0.3 2.0 2.5
O 0.7 -0.2 2.2
H -2.0 -1.2 0.5
H -1.1 -2.6 -0.3
H 0.5 -0.3 -2.3
H 1.8 -0.4 -1.2
H 1.5 -2.9 -1.0
H 1.9 -2.4 -2.6
H 0.2 -2.8 -2.2
H 0.1 2.0 -1.4
H -0.7 2.8 -0.1
H -1.6 1.6 -1.1
H -1.0 2.7 2.0
H -0.8 1.6 3.4
H 0.6 2.5 2.8
H 0.5 -1.0 0.8

Product (Å), at -0.18 eV:
C -1.2 -0.9 -0.1
C 0.3 -0.8 -0.2
C 0.9 -0.7 -1.6
C 1.2 -2.0 -2.2
C -0.4 0.3 0.5
C -0.6 1.6 -0.3
C -0.2 0.3 1.9
C -0.2 1.7 2.6
O -0.0 -0.7 2.6
H -1.8 -0.8 -0.9
H -1.5 -1.6 0.7
H 0.3 -0.1 -2.3
H 1.9 -0.1 -1.5
H 1.8 -2.6 -1.6
H 1.6 -1.9 -3.2
H 0.2 -2.6 -2.4
H 0.2 2.3 -0.2
H -1.5 2.2 0.2
H -0.9 1.5 -1.3
H -1.2 2.1 2.6
H 0.0 1.5 3.7
H 0.5 2.4 2.2
H 0.9 -1.4 0.4

Bond lengths, start to saddle to product (Å; atoms in order): O9-H23 0.96, 1.62, 2.41; C1-C5 2.47, 2.47, 1.52; C2-H23 2.32, 1.22, 1.08


C=C[C@@H](S)[C@H](O)F → C/C=C/S.O=CF

Reactant (Å):
C -1.3 -0.6 1.5
C -0.2 -0.6 0.8
C 0.4 0.6 0.2
S 2.1 0.8 0.6
C 0.2 0.5 -1.4
O -1.1 0.4 -1.7
F 0.9 -0.6 -1.8
H -1.9 0.3 1.7
H -1.7 -1.5 2.0
H 0.3 -1.6 0.7
H -0.1 1.5 0.5
H 2.6 -0.2 -0.0
H 0.7 1.3 -1.9
H -1.6 -0.2 -1.1

Transition state (Å), 1.85 eV above it:
C -1.5 -0.6 0.9
C -0.1 -0.5 1.0
C 0.6 0.6 0.4
S 2.3 0.8 0.5
C 0.1 0.4 -1.4
O -1.2 0.2 -1.5
F 0.9 -0.7 -1.8
H -2.0 0.3 1.2
H -2.0 -1.5 1.2
H 0.5 -1.4 1.0
H 0.1 1.6 0.6
H 2.6 -0.2 -0.3
H 0.5 1.3 -1.7
H -1.6 -0.4 -0.3

Product (Å), at 0.15 eV:
C -1.6 -0.6 1.0
C -0.1 -0.4 0.8
C 0.6 0.7 1.0
S 2.3 1.0 0.7
C 0.2 0.3 -2.2
O -1.0 0.4 -2.5
F 0.9 -0.8 -2.3
H -2.0 0.4 1.4
H -1.8 -1.3 1.8
H 0.4 -1.3 0.5
H 0.0 1.6 1.3
H 2.6 -0.3 0.3
H 0.8 1.2 -1.9
H -2.1 -0.8 0.1

Changing bonds at start, saddle and product (Å; atoms numbered as listed): C3-C5 1.53, 1.87, 3.26; O6-H14 0.96, 1.39, 3.07; C1-H14 2.71, 1.26, 1.09